Isomers, calculated energies in kJ/mol (gas phase, no zero-point energy; best shapes found; from a machine-learned potential, ±1.8 kJ/mol)

O=C(F)CCF < O=CC(F)CF < O/C=C(/F)CF
0, 95, 132